Easiest reactions found, calculated (gas phase, electronic energies; products apart; machine-learned potential)

reaction, barrier, reaction energy (kcal/mol)
C=C(S)/C=C/COC>>COCC1C=C(S)C1  41.5 ± 0.6  7.5 ± 0.6
C=C(S)/C=C/COC>>COC/C=C/C(C)=S  52.6 ± 0.6  -4.6 ± 0.6
C=C([SiH3])/C=C/[SiH3]>>[SiH3]C1=CC([SiH3])C1  46.2 ± 0.6  10.4 ± 0.4
C=C([SiH3])/C=C/[SiH3]>>[SiH3]C/C=C1/C[SiH2]1  62.8 ± 2.0  17.7 ± 0.4
C=C([SiH3])/C=C/[SiH3]>>CC(=[SiH2])/C=C/[SiH3]  70.0 ± 0.4  15.7 ± 0.4
C=C([SiH3])/C=C/[SiH3]>>C=C([SiH3])C1C[SiH2]1  70.9 ± 0.4  12.0 ± 0.4
C=CC(=C)CO>>OCC1=CCC1  45.3 ± 0.3  9.9 ± 0.2
C=CC(=C)CO>>C=C=CC.C=O  58.6 ± 0.3  32.4 ± 0.3
C=CC(=C)CO>>C=CC1(C)CO1  67.3 ± 0.3  9.4 ± 0.2
C=CC(=C)CO>>C=C1COC1C  74.0 ± 0.2  11.3 ± 0.2
C=CC(=C)CO>>C=C1CCOC1  74.2 ± 0.3  -5.5 ± 0.2